Calculated barriers (gas phase, no zero-point energy; machine-learned potential)

reaction, barrier (kJ/mol)
C#COC(=C=C)C(C)(C)C=C >> C=CC(C)(C)C#CCC=C=O  80 ± 2
CC(=O)N(N)CF >> C=NN.CC(=O)F  216 ± 2
CC(=O)N(N)CF >> CC(=O)N([NH3+])[CH-]F  296 ± 2
CC(=O)N(N)CF >> C/C(=N\N)OCF  306 ± 2
CC(=O)N(N)CF >> C/C(O)=[N+](\[NH-])CF  323 ± 9
CC(=O)N(N)CF >> C[C@@]1(O)[C@@H](F)N1N  345 ± 2
CC(=O)N(N)CF >> CC=O.N/N=C\F  371 ± 2
CC(=O)N(N)CF >> C[C]O.N=NCF  383 ± 2
COCC[SiH2]CF >> C=C.CO[SiH2]CF  161 ± 2
COCC[SiH2]CF >> COCC[SiH](C)F  228 ± 2
COCC[SiH2]CF >> COCCC[SiH2]F  244 ± 2
COCC[SiH2]CF >> C=C[SiH2]CF.CO  274 ± 2
COCC[SiH2]CF >> FC[SiH]1CCOC1.[H][H]  361 ± 2